Isomers by computed energy, kcal/mol (gas phase, electronic energies; best shapes found; ±0.6 kcal/mol)

| isomer | energy |
|---|---|
| COC1=CNCC1C | 0 |
| COC(C=N)=C(C)C | 4 |
| C=C(C)C(C=N)OC | 9 |
| CO[C@@H]1[C]NC[C@@H]1C | 28 |
| C=[NH+][CH-]/C(=C/C)OC | 37 |

| isomer | energy |
|---|---|
| O=C1O[C@@H](Br)O[C@H]1S | 0 |
| O=CC(S)OC(=O)Br | 5 |
| O=C(C=S)OC(O)Br | 11 |
| OC1=C(S)OC(Br)O1 | 22 |
| O[C@]12O[C@@H](Br)O[C@H]1S2 | 24 |
| O=C1S[C@@H]1O[C@@H](O)Br | 28 |